Addition, calculated (gas phase, electronic energies; relative to separate molecules; closed-shell steps only; machine-learned potential)

reaction energy in kcal/mol
O=C=NCS.S>>O/C(S)=N/CS  -3.0 ± 0.4
C=CO.COCN=C=O>>COCNC(=O)CC=O  -27.7 ± 0.6
C=NCSN.OC(S)C#CP>>NSCNCC(=C=P)C(O)S  -28.2 ± 0.8
CCN=C=O.Cl>>CCNC(=O)Cl  -15.1 ± 0.4
C=CCN=C=O.CP(C)C>>CP(C)CCCCN=C=O  -23.3 ± 0.7
O=C=NCO.c1cc[nH]c1>>O=C(/N=C\O)C1CC=CN1  -5.5 ± 0.7
NO.O=C=NCOC(F)(F)F>>ON/C(O)=N\COC(F)(F)F  -7.1 ± 0.8
C#N.COC(=O)CN=C=O>>COC(=O)C(C=N)N=C=O  -8.1 ± 0.7
C=C(C)CN=C=O.CP(C)C>>C=C(C)C/N=C(/O)CP(C)C  -4.8 ± 0.8
O=C=NCO.c1cc[nH]c1>>O=C(NCO)C1C=CC=N1  -8.8 ± 0.7
Br.O=C=NCc1ccncc1>>O=C=NCC1=CCN=CC1Br  11.3 ± 0.8
C=CCCN=C=O.Cl>>C=CCCNC(=O)Cl  -15.1 ± 0.6
BO.O=C=NCc1ccc(F)cc1>>O=CN(BO)Cc1ccc(F)cc1  -50.1 ± 0.9
O=C=NCOC(F)(F)F.[SiH4]>>FC(F)(F)OC/N=C/O[SiH3]  -32.8 ± 0.7
C#N.O=C=NCCCO>>C=NC(=O)/N=C/CCO  5.2 ± 0.6
CCCN=C=O.c1c[nH]cn1>>CCC/N=C(/O)n1ccnc1  0.1 ± 0.8
CN=C=O.NO>>C/N=C(/O)NO  -3.1 ± 0.4
BO.O=C=NCC1CC1>>OBO/C=N/CC1CC1  -41.5 ± 0.6
C=CO.O=C=NCC1CO1>>O=C(CCO)/N=C/C1CO1  -12.1 ± 0.7
O=C=NCB(O)O.O=[N+]([O-])O>>O=[N+]([O-])O/C(O)=N\CB(O)O  5.6 ± 0.8
C=CO.CN=C=O>>C/N=C(/O)CC=O  -11.0 ± 0.5
O=C=NCC(F)F.O=COO>>O=C(/N=C/C(F)F)C(O)OO  13.9 ± 0.8
O=C=NCBr.c1ccoc1>>O=C(NCBr)c1ccoc1  -22.9 ± 0.7
C=CC/C=C\F.CC1SCNS1>>C=CCC[C@H](F)C[C@@H]1SCNS1  -25.1 ± 0.8
C=CO.O=C=NCCCl>>CC(O)C(=O)/N=C\CCl  -10.7 ± 0.6